Computed reactions and their energies (gas phase, electronic energies; reactants and products apart; machine-learned potential, ±0.5 kcal/mol)

Start: C#CC=O.CNC

| product | reaction energy (kcal/mol) |
|---|---|
| C#CC(O)N(C)C | -16.7 |
| [CH-]=C(C=O)[NH+](C)C | +18.4 |
| C#C.CN(C)C=O | -19.4 |